Calculated reaction path (gas phase, no zero-point energy; ±0.6 kcal/mol)

C[C@H](Cl)[C@]1(Br)CN1 → Br.CC(Cl)C1=NC1 (loss of hydrogen bromide)

Start (Å)
C -0.43 1.26 -1.33
C 0.54 0.21 -0.83
Cl 0.38 -1.26 -1.84
C 0.30 -0.13 0.63
Br 0.97 1.30 1.75
C 0.30 -1.46 1.24
N -0.96 -0.72 0.99
H -0.32 2.17 -0.75
H -1.45 0.89 -1.22
H -0.24 1.48 -2.37
H 1.57 0.53 -0.95
H 0.66 -1.53 2.26
H 0.43 -2.33 0.62
H -1.32 -0.32 1.85

Saddle point (Å), 39 kcal/mol above the start
C -0.45 1.24 -1.32
C 0.49 0.12 -0.97
Cl 0.51 -1.16 -2.25
C 0.10 -0.62 0.24
Br 0.66 1.60 2.11
C 0.35 -1.59 1.30
N -0.84 -0.70 1.10
H -0.42 1.98 -0.52
H -1.46 0.87 -1.45
H -0.12 1.70 -2.25
H 1.52 0.45 -0.84
H 1.06 -1.28 2.05
H 0.13 -2.64 1.16
H -1.09 0.13 1.68

Product (Å), 19 kcal/mol from the start
C -0.14 1.20 -1.25
C 0.58 -0.12 -1.12
Cl 0.04 -1.28 -2.38
C 0.33 -0.76 0.19
Br -1.43 2.42 2.49
C 0.45 -1.86 1.12
N -0.26 -0.49 1.27
H 0.20 1.88 -0.47
H -1.21 1.07 -1.15
H 0.08 1.64 -2.22
H 1.65 -0.02 -1.26
H 1.35 -1.99 1.70
H -0.21 -2.72 1.03
H -1.01 1.11 2.10

Bond lengths, start to saddle to product (Å; atoms in order): C4-Br5 1.94, 2.96, 4.30; N7-H14 1.01, 1.04, 1.96; Br5-H14 2.81, 2.32, 1.44


CC#[O+].O=[N+]([O-])CCBr → CO[N+](=O)CCBr.[C-]#[O+] (substitution at carbon)

Start (Å)
C -0.58 -1.68 -0.97
C -1.75 -0.73 -1.14
Br -2.19 0.12 0.56
N 0.56 -0.95 -0.35
O 1.09 -1.42 0.63
O 0.87 0.14 -0.85
H -0.23 -2.03 -1.93
H -0.80 -2.51 -0.30
H -1.53 0.06 -1.84
H -2.63 -1.28 -1.45
C 1.42 1.56 1.64
C 0.76 2.19 0.53
O 0.25 2.79 -0.26
H 1.34 2.23 2.49
H 2.46 1.40 1.34
H 0.94 0.59 1.82

Saddle point (Å), 64 kcal/mol above the start
C -1.27 -0.24 1.42
C -2.00 1.00 0.97
Br -2.62 0.80 -0.86
N -0.18 -0.57 0.45
O -0.13 -1.67 -0.04
O 0.61 0.35 0.17
H -1.90 -1.12 1.45
H -0.78 -0.08 2.38
H -1.36 1.88 0.99
H -2.87 1.15 1.59
C 1.34 0.08 -2.03
C 3.07 -0.63 -0.37
O 3.63 -0.97 0.54
H 2.32 0.14 -2.48
H 0.79 0.99 -1.87
H 0.84 -0.87 -1.97

Product (Å), 10 kcal/mol from the start
C -1.07 -0.17 0.98
C -2.03 0.93 0.57
Br -2.97 0.44 -1.04
N -0.15 -0.49 -0.15
O -0.01 -1.57 -0.60
O 0.49 0.55 -0.60
H -1.56 -1.11 1.20
H -0.42 0.14 1.80
H -1.53 1.87 0.40
H -2.77 1.05 1.36
C 1.37 0.25 -1.74
C 2.28 -1.02 1.74
O 3.18 -1.27 2.37
H 2.13 -0.45 -1.42
H 1.78 1.22 -1.98
H 0.76 -0.15 -2.54

Changing bonds at start, saddle and product (Å; atoms numbered as listed): C11-C12 1.44, 2.49, 3.82; O6-C11 2.91, 2.33, 1.47


C=C=NC1=CCN=C1C → C=C=NC1=C(C)N=CC1 ([1,5] hydrogen shift)

Start (Å)
C 0.48 -1.96 -2.51
C 0.48 -1.69 -1.23
N 0.53 -1.56 -0.01
C 0.25 -0.40 0.72
C 0.52 -0.25 2.03
C 0.07 1.12 2.41
N -0.49 1.72 1.20
C -0.38 0.86 0.26
C -0.86 1.12 -1.13
H -0.42 -2.31 -2.99
H 1.38 -1.82 -3.09
H 0.98 -0.97 2.68
H 0.88 1.75 2.77
H -0.70 1.11 3.19
H -0.04 1.07 -1.84
H -1.59 0.37 -1.43
H -1.32 2.11 -1.17

Saddle point (Å), 30 kcal/mol above the start
C 0.25 -2.10 -2.42
C 0.28 -1.75 -1.15
N 0.33 -1.55 0.05
C 0.27 -0.30 0.68
C 0.64 -0.09 2.02
C 0.33 1.31 2.27
N -0.20 1.88 1.16
C -0.23 0.93 0.21
C -0.81 1.20 -1.14
H -0.69 -2.31 -2.91
H 1.17 -2.17 -2.98
H 1.15 -0.77 2.68
H 0.58 1.87 3.15
H -0.43 0.33 2.66
H -0.04 1.17 -1.91
H -1.56 0.46 -1.40
H -1.27 2.19 -1.13

Product (Å), 3 kcal/mol from the start
C 0.05 -2.30 -2.24
C -0.06 -1.84 -1.02
N -0.19 -1.52 0.16
C 0.04 -0.24 0.68
C 0.51 -0.05 2.08
C 0.50 1.44 2.16
N 0.10 2.01 1.08
C -0.20 0.98 0.14
C -0.74 1.35 -1.19
H -0.78 -2.23 -2.93
H 0.98 -2.75 -2.56
H 1.51 -0.46 2.27
H 0.81 2.02 3.02
H -0.17 -0.51 2.81
H 0.03 1.84 -1.79
H -1.09 0.48 -1.74
H -1.56 2.06 -1.07

Bond lengths, start to saddle to product (Å; atoms in order): C6-H14 1.09, 1.30, 2.16; C5-H14 2.16, 1.32, 1.09